Computed reactions, easiest found (electronic energies, gas phase; reactants and products apart; closed-shell steps only; ±2 kJ/mol)

Start: CCC(N)(Cl)C(=O)F

| product | reaction energy (kJ/mol) | barrier (kJ/mol) |
|---|---|---|
| CCC(=N)C(=O)F.Cl | 63 | 121 |

Start: C[C@@H]1CN[Si@]1(C)N

| product | reaction energy (kJ/mol) | barrier (kJ/mol) |
|---|---|---|
| C=CC.C[Si](=N)N | 160 | 209 |
| [CH2-][Si@]1(N)[NH2+]C[C@H]1C | 193 | 266 |
| CCCN[Si](C)=N | 91 | 308 |
| C[C@H](C=N)[Si@@H](C)N | 74 | 337 |
| CCC/N=[Si](/C)N | 99 | 407 |

Start: CC(=O)CCC(=O)c1ccco1

| product | reaction energy (kJ/mol) | barrier (kJ/mol) |
|---|---|---|
| CC1(O)CC=C(c2ccco2)O1 | 32 | 191 |
| C=CC(=O)c1ccco1.CC=O | 134 | 385 |

Start: CC(C)C(C)(C)CCO

| product | reaction energy (kJ/mol) | barrier (kJ/mol) |
|---|---|---|
| C=CC(C)(C)C(C)C.O | 42 | 296 |
| C=O.CC(C)C(C)(C)C | 70 | 381 |
| C.C/C(=C\CO)C(C)C | 73 | 455 |
| C=C(C)CCO.CCC | 80 | 459 |

Start: C#CO.C=CC(=C)C

| product | reaction energy (kJ/mol) | barrier (kJ/mol) |
|---|---|---|
| C=C(C)C(C)C=C=O | -223 | 68 |
| C=CC(C)CC=C=O | -212 | 88 |
| CC1=CCC(O)=CC1 | -300 | 106 |

Start: C#CC(C)=O.FB(F)F

| product | reaction energy (kJ/mol) | barrier (kJ/mol) |
|---|---|---|
| C#CC(C)(F)OB(F)F | -4 | 80 |
| CC(=O)C#CB(F)F.F | 102 | 211 |
| C#CC(=O)CB(F)F.F | 133 | 258 |
| CC(=O)/C(F)=C\B(F)F | 18 | 359 |